Computed reactions, easiest found (gas phase, electronic energies; relative to separate molecules)

C=C1OC1S.Cc1cc(=S)n(N)o1
- C=C1ON(N)C(=S)[C@@H]1[C@@]1(C)O[C@@H]1S: Ea = 156 ± 4 kJ/mol; energy change -75 ± 4 kJ/mol  (addition)
- Cc1cc(=S)n(NC[C@@H]2O[C@@H]2S)o1: Ea = 342 ± 4 kJ/mol; energy change -109 ± 4 kJ/mol  (addition)


C=C(C)/C=C/O.c1ccncc1
- C/C(=C/CO)Cc1ccncc1: Ea = 187 ± 9 kJ/mol; energy change -73 ± 4 kJ/mol  (addition)
- C=C(C)[C@@H](C=O)[C@@H]1CC=CC=N1: Ea = 191 ± 4 kJ/mol; energy change 23 ± 4 kJ/mol  (addition)
- C=C(C)/C=C(/O)C1C=CCC=N1: Ea = 252 ± 4 kJ/mol; energy change 38 ± 4 kJ/mol  (addition)
- C=C(C)/C=C/OC1CC=CC=N1: Ea = 266 ± 4 kJ/mol; energy change 58 ± 4 kJ/mol  (addition)